Loss of formaldehyde: 10 computed examples (electronic energies, gas phase; products apart; closed-shell steps only)

barrier, reaction energy in kJ/mol
- COC[C@H]1C=CCC[C@@H]1CO → C=O.C[C@H]1C=CCC[C@@H]1CO: 383 ± 9, 46 ± 2
- C/C([SiH3])=C(\C)SC=O → C=O.CC1=C(C)S[SiH2]1: 189 ± 3, 19 ± 2
- C=CCC(C)(CO)SNSC → C=CCC(C)SNSC.C=O: 392 ± 3, 89 ± 3
- CN(C#CC(=N)OCCl)CCl → C=O.CN(CCl)C(Cl)=C=C=N: 227 ± 3, 86 ± 3
- C[C@H]1OC[C@]1(C=O)[C@H](C)CO → C=O.CC[C@@]1(C=O)CO[C@@H]1C: 411 ± 2, 83 ± 2
- C=C(CF)C(N)OC → C/C(=C/N)CF.C=O: 183 ± 2, 41 ± 2
- COC1(O)CCCCC1 → C=O.OC1CCCCC1: 387 ± 9, 85 ± 2
- C=C/C(=N\C)OCO → C=O.CN=C=CCO: 318 ± 3, 154 ± 2
- NCC(=C=C=O)OCO → C=O.NCC(O)=C=C=O: 240 ± 3, 71 ± 3
- OCCC1C=CCCC1 → C=O.CC1C=CCCC1: 386 ± 2, 75 ± 2